Calculated start, saddle point and product (electronic energies, gas phase; ±2 kcal/mol)

CO/C=C(/[O-])CC#N → N#CCC(=O)C=O.[CH3-] (dissociation)

Start (Å)
C -0.30 0.81 -0.88
C -1.21 -0.11 -0.44
O -2.32 -0.42 -0.95
O 0.89 1.10 -0.18
C 2.01 0.50 -0.78
H -0.47 1.40 -1.77
H 2.90 0.81 -0.23
H 2.12 0.81 -1.83
H 1.93 -0.60 -0.76
C -0.81 -0.89 0.84
C -1.76 -0.68 1.94
N -2.47 -0.53 2.83
H -0.82 -1.95 0.60
H 0.18 -0.60 1.20

Saddle point (Å), 31.7 kcal/mol above the start
C -0.44 0.97 -0.81
C -1.33 -0.07 -0.42
O -2.39 -0.38 -1.00
O 0.62 1.29 -0.17
C 2.48 0.24 -0.88
H -0.69 1.47 -1.76
H 3.26 0.59 -0.22
H 2.38 0.68 -1.85
H 2.03 -0.72 -0.69
C -0.90 -0.84 0.84
C -1.82 -0.66 1.96
N -2.54 -0.52 2.85
H -0.89 -1.91 0.59
H 0.09 -0.51 1.14

Product (Å), 31.3 kcal/mol from the start
C -0.51 1.00 -0.81
C -1.40 -0.04 -0.43
O -2.45 -0.37 -1.04
O 0.53 1.34 -0.18
C 2.81 0.09 -0.92
H -0.80 1.51 -1.74
H 3.49 0.51 -0.21
H 2.53 0.65 -1.80
H 2.20 -0.76 -0.63
C -0.99 -0.82 0.83
C -1.92 -0.63 1.94
N -2.64 -0.48 2.84
H -0.97 -1.88 0.59
H -0.00 -0.48 1.14

Changing bonds at start, saddle and product (Å; atoms numbered as listed): O4-C5 1.41, 2.26, 2.70